Substitution at carbon: 20 computed examples (gas phase, electronic energies; relative to the pair in contact; products in contact; closed-shell steps only)

(barrier, reaction energy; kcal/mol)
C=[O+]C.CS(=O)(=O)CC(=O)F → C=O.C[O+]=S(C)(=O)CC(=O)F: 56.6 ± 0.8, +14.0 ± 0.8
C=[O+]C.O=C(F)C[SiH3] → C/[O+]=C(\F)C[SiH3].C=O: 52.3 ± 0.6, +8.2 ± 0.6
C#CCCC(=O)F.[CH2-]C#N → C#CCCC#N.C=C([O-])F: 62.7 ± 2.1, -15.0 ± 0.7
CS(=O)(=O)CC(=O)F.[CH2-]C#N → CCC#N.O=C(F)CS(=O)[O-]: 50.9 ± 0.8, -38.5 ± 0.8
O=C(F)Cc1ccc(F)cc1.[Cl-] → C=C([O-])F.Fc1ccc(Cl)cc1: 68.4 ± 0.9, +43.7 ± 0.9
CC(=O)F.[N-]=[N+]=[N-] → CC(=O)N=[N+]=[N-].[F-]: 17.7 ± 0.5, +14.5 ± 0.5
C#CCCC(=O)F.O=N[O-] → C#CCON=O.C=C([O-])F: 47.8 ± 0.7, +30.7 ± 0.7
O=C(F)Cc1cccs1.[Br-] → Brc1cccs1.C=C([O-])F: 75.7 ± 0.9, +54.7 ± 0.8
C#CCCC(=O)F.[CH2-]C#N → N#CCCCC(=O)F.[C-]#C: 80.2 ± 0.8, -3.0 ± 0.7
CSCC(=O)F.[Cl-] → CCl.O=C(F)C[S-]: 33.9 ± 0.5, +23.1 ± 0.5
N#CCCC(=O)F.[Br-] → O=C(F)CCBr.[C-]#N: 54.8 ± 0.6, +42.2 ± 0.7
N#CCCC(=O)F.[CH2-]C#N → N#CCCCC(=O)F.[C-]#N: 39.1 ± 0.7, -14.1 ± 0.7
CC(=O)[O-].N#CCC(=O)F → CC(=O)OCC(=O)F.[C-]#N: 43.9 ± 0.7, +30.7 ± 0.7
C=C(C)CC(=O)F.[Br-] → C=C(C)Br.C=C([O-])F: 72.0 ± 0.7, +46.4 ± 0.7
C=C(C)CC(=O)F.[Cl-] → C=C(C)Cl.C=C([O-])F: 77.9 ± 0.6, +40.3 ± 0.6
C=C[O-].O=C(F)Cc1ccc([N+](=O)[O-])cc1 → C=COc1ccc(CC(=O)F)cc1.O=N[O-]: 12.0 ± 1.1, -1.5 ± 1.1
O=C(F)CBr.[C-]#N → N#CCC(=O)F.[Br-]: 4.0 ± 0.5, -42.2 ± 0.6
CC(C)(C)CC(=O)F.[Br-] → C=C([O-])F.CC(C)(C)Br: 91.2 ± 2.2, +41.4 ± 0.8
C=C[O-].CN(C)CC(=O)F → CN(C)CC(=O)CC=O.[F-]: 12.1 ± 0.7, -8.9 ± 0.7
C=C[O-].CC(=O)OCC(=O)F → C=COCC(=O)F.CC(=O)[O-]: 60.7 ± 0.8, -9.6 ± 0.8